Calculated start, saddle point and product (gas phase, electronic energies; from a machine-learned potential, ±3 kJ/mol)

C=NC(O)(C=S)C(=O)C#CN → NC(=C=C=O)C/N=C(\O)C=S ([3,3] sigmatropic shift)

17
reactant, positions in Å
C -1.778 0.798 -0.977
N -1.365 -0.382 -0.762
C 0.062 -0.630 -0.922
O 0.814 0.466 -1.338
C 0.160 -1.811 -1.867
S 0.990 -1.774 -3.245
C 0.586 -1.075 0.467
O 0.959 -2.212 0.664
C 0.604 -0.042 1.453
C 0.604 0.855 2.266
N 0.672 1.842 3.163
H -1.118 1.608 -1.280
H -2.836 0.994 -0.851
H 1.197 0.229 -2.199
H -0.395 -2.685 -1.547
H 0.094 2.647 2.997
H 0.747 1.570 4.127

17
transition state, 95 kJ/mol above the reactant
C -1.200 1.086 -0.082
N -1.159 -0.119 -0.570
C 0.009 -0.508 -1.133
O 0.878 0.448 -1.594
C -0.063 -1.757 -1.892
S 1.039 -2.178 -2.998
C 1.118 -1.163 0.416
O 1.845 -2.056 0.144
C 0.830 -0.259 1.398
C 0.073 0.694 1.718
N -0.285 1.627 2.589
H -0.490 1.858 -0.372
H -2.121 1.388 0.405
H 1.450 -0.000 -2.240
H -0.885 -2.404 -1.604
H -1.133 2.142 2.444
H 0.089 1.603 3.521

17
product, -117 kJ/mol relative to the reactant
C -0.903 0.945 0.259
N -1.003 -0.267 -0.522
C -0.116 -0.457 -1.417
O 0.876 0.396 -1.701
C -0.184 -1.708 -2.192
S 0.891 -2.086 -3.337
C 1.322 -1.156 1.050
O 1.880 -2.059 0.554
C 0.824 -0.194 1.751
C -0.125 0.745 1.550
N -0.432 1.649 2.501
H -0.415 1.758 -0.286
H -1.916 1.259 0.513
H 1.412 -0.015 -2.401
H -1.009 -2.354 -1.915
H -1.167 2.318 2.372
H 0.062 1.626 3.373

Bond lengths, start to saddle to product (Å; atoms in order): C3-C7 1.55, 2.01, 2.94; C1-C10 4.02, 2.24, 1.52